Calculated relative energies of isomers, kcal/mol (gas phase, electronic energies; best shapes found; ±0.8 kcal/mol)

CCC1(Cl)NC1=O < CCC1(Cl)OC1=N < CC/C(Cl)=C1/NO1 < CC[C@@]1(Cl)[C@H]2ON21 < CC[C@@]1(Cl)[C@@H]2ON21
0.0, 2.6, 46.1, 55.8, 57.1

CC(=O)OCC(C)P(C)(C)=O < C=C(O)OCC(C)P(C)(C)=O < CC(=O)OCC(C)=P(C)(C)O < C=P(C)(O)C(C)COC(C)=O < CC1=P(C)(C)OC(C)(O)OC1 < CC(=O)OCC1CP1(C)(C)O < CC(=O)OC1C(C)P1(C)(C)O
0.0, 27.0, 30.4, 37.6, 51.2, 56.9, 58.1